Calculated reactions (electronic energies, gas phase; machine-learned potential, ±9 kJ/mol)

Reactant: NC/C=C(/[SiH3])C1CC1
Product: CC/C=C([SiH3])\C=C\N
Barrier: 226 kJ/mol